Calculated reactions, lowest barriers found (gas phase, electronic energies; relative to separate molecules; ±1.1 kcal/mol)

**C#N.COC(=O)Cc1ccc(C#N)cc1**
  COC(=O)CC1=C[C@H]2C=N[C@@H]1C=C2C#N   Ea = 43.5 kcal/mol   ΔE = +20.0 kcal/mol
  COC(=O)CC1=CC2N=CN=C=C2C=C1   Ea = 64.7 kcal/mol   ΔE = +58.2 kcal/mol